Computed reactant, transition state and product (electronic energies, gas phase; machine-learned potential, ±0.6 kcal/mol)

CC(=N)/C(C=O)=N\CO → C/C(N)=C(C=O)/N=C/O ([1,5] hydrogen shift)

Start (Å)
C -0.088 -1.015 -1.963
C -0.443 -0.778 -0.524
N -1.575 -1.015 0.015
C 0.611 -0.183 0.363
C 2.012 -0.711 0.309
O 2.355 -1.672 -0.339
N 0.455 0.750 1.219
C -0.828 1.375 1.447
O -0.670 2.528 2.228
H -0.971 -1.314 -2.521
H 0.325 -0.109 -2.408
H 0.674 -1.788 -2.036
H -2.215 -1.410 -0.673
H 2.705 -0.149 0.955
H -1.318 1.600 0.494
H -1.467 0.696 2.005
H 0.046 3.044 1.852

Saddle point (Å), 24.3 kcal/mol above the start
C -0.059 -1.270 -1.843
C -0.364 -0.642 -0.513
N -1.600 -0.385 -0.142
C 0.675 -0.124 0.323
C 2.108 -0.313 0.017
O 2.558 -1.158 -0.727
N 0.447 0.810 1.233
C -0.798 1.102 1.678
O -0.920 2.307 2.336
H -0.965 -1.307 -2.445
H 0.720 -0.733 -2.379
H 0.307 -2.284 -1.696
H -2.254 -0.470 -0.919
H 2.757 0.385 0.568
H -1.520 0.768 0.624
H -1.326 0.320 2.225
H -0.157 2.838 2.086

Product (Å), -20.5 kcal/mol from the start
C -0.231 -1.315 -1.933
C -0.515 -0.291 -0.882
N -1.707 0.353 -0.967
C 0.329 -0.004 0.158
C 1.631 -0.624 0.307
O 2.068 -1.565 -0.336
N -0.062 1.044 1.027
C 0.204 0.951 2.260
O -0.081 1.939 3.126
H -1.020 -1.314 -2.682
H 0.728 -1.124 -2.407
H -0.160 -2.307 -1.491
H -2.197 0.343 -1.842
H 2.264 -0.144 1.078
H -1.837 1.145 -0.361
H 0.664 0.104 2.761
H -0.469 2.655 2.608

Bond lengths, start to saddle to product (Å; atoms in order): C8–H15 1.09, 1.32, 3.33; N3–H15 2.67, 1.39, 1.01